Lowest calculated barriers found (gas phase, no zero-point energy; products apart; closed-shell steps only; from a machine-learned potential)

Reactant: NC(=O)Cc1cccc(F)c1
Product: N=C(O)Cc1cccc(F)c1
Reaction energy: 10.9 ± 0.8 kcal/mol
Barrier: 47.0 ± 0.8 kcal/mol

Reactant: NC(=O)Cc1cccc(F)c1
Product: Cc1cccc(F)c1.N=C=O
Reaction energy: 15.6 ± 0.8 kcal/mol
Barrier: 85.9 ± 0.8 kcal/mol

Reactant: NC(=O)Cc1cccc(F)c1
Product: O=C1C[C@@H]2C=C(F)C=C[C@H]2N1
Reaction energy: 28.3 ± 0.8 kcal/mol
Barrier: 95.8 ± 0.8 kcal/mol

Reactant: NC(=O)Cc1cccc(F)c1
Product: N=C1C[C@@H]2C=C(F)C=C[C@H]2O1
Reaction energy: 44.5 ± 0.8 kcal/mol
Barrier: 102.5 ± 2.1 kcal/mol

Reactant: CC(=O)Cc1cccc(C2CC2)c1
Product: C/C=C/c1cccc(CC(C)=O)c1
Reaction energy: -9.3 ± 0.5 kcal/mol
Barrier: 63.3 ± 2.1 kcal/mol

Reactant: CC(=O)Cc1cccc(C2CC2)c1
Product: C=C(C)c1cccc(CC(C)=O)c1
Reaction energy: -8.9 ± 0.5 kcal/mol
Barrier: 72.8 ± 2.1 kcal/mol

Reactant: Cc1cccc(-c2ccc(N)cc2)c1
Product: Cc1cccc(C2=CCC(=N)C=C2)c1
Reaction energy: 27.8 ± 1.0 kcal/mol
Barrier: 81.7 ± 1.0 kcal/mol

Reactant: COc1cccc(CCC(=O)O)c1
Product: COC1=CC=CC2(CCC(=O)O2)C1
Reaction energy: 21.9 ± 0.5 kcal/mol
Barrier: 62.1 ± 0.6 kcal/mol

Reactant: COc1cccc(CCC(=O)O)c1
Product: CCc1cccc(OC)c1.O=C=O
Reaction energy: -4.5 ± 0.5 kcal/mol
Barrier: 78.7 ± 0.5 kcal/mol

Reactant: COc1cccc(CCC(=O)O)c1
Product: COC1=C[C@@H]2CCC(=O)O[C@H]2C=C1
Reaction energy: 29.6 ± 0.5 kcal/mol
Barrier: 84.5 ± 0.5 kcal/mol